Lowest calculated barriers found (gas phase, no zero-point energy; products apart; machine-learned potential, ±2 kJ/mol)

reaction, barrier, reaction energy (kJ/mol)
BC(C)SC(=N)NC=C>>BC(C)SC#N.CC=N  204  +46
BC(=O)C1(Cl)CO1>>Cl[C@]1([C@H]2BO2)CO1  183  -89